Calculated reactions, lowest barriers found (electronic energies, gas phase; products apart; machine-learned potential, ±0.6 kcal/mol)

CC1=C(O)CCCN1O

| product | reaction energy (kcal/mol) | barrier (kcal/mol) | kind |
|---|---|---|---|
| CC1=NCCCC1(O)O | -42.2 | 39.0 | [1,3] shift of a group |
| CC1=NCCC=C1O.O | -26.8 | 41.2 | loss of water |
| C[C@]12O[C@H]1CCCN2O | 9.4 | 66.8 |  |
| CC1=[N+]([O-])CCCC1O | -3.5 | 70.4 | [1,4] hydrogen shift |
| CC1=C(O)CCN1CO | -24.8 | 83.0 |  |
| CCCN(O)C(C)=C=O | 20.3 | 93.2 |  |
| CCC/C(O)=C(/C)N=O | 9.4 | 108.6 |  |